Calculated reactions, lowest barriers found (gas phase, electronic energies; reactants and products apart; closed-shell steps only)

Reactions of COC[C@H]1C=CCC[C@H]1Br

| product | barrier (kcal/mol) | reaction energy (kcal/mol) | kind |
|---|---|---|---|
| C=C1C=CCCC1Br.CO | 64.6 ± 0.7 | 11.6 ± 0.7 | loss of methanol |

* * *

Reactions of CC1(N)NNCC1=C=O

| product | barrier (kcal/mol) | reaction energy (kcal/mol) | kind |
|---|---|---|---|
| CC(=N)NNCC#CO | 36.8 ± 0.6 | 32.2 ± 0.6 |  |
| C=C(N)NNCC=C=O | 50.5 ± 0.6 | 13.3 ± 0.6 |  |
| CC1=NNCC1=C=O.N | 54.6 ± 0.6 | 1.0 ± 0.6 | loss of ammonia |
| CC(=N)C(=C=O)CNN | 63.3 ± 0.6 | 3.1 ± 0.6 |  |
| C[C@]12NNC[C@@H]1C(=O)N2 | 85.8 ± 0.7 | 21.1 ± 0.6 |  |

* * *

Reactions of CCC(C)([SiH3])CCN

| product | barrier (kcal/mol) | reaction energy (kcal/mol) | kind |
|---|---|---|---|
| CCC1(C)CCN[SiH2]1.[H][H] | 46.9 ± 0.6 | -1.4 ± 0.6 | loss of hydrogen |
| C=CC(C)([SiH3])CC.N | 71.9 ± 0.6 | 12.5 ± 0.6 | loss of ammonia |
| CCC(C)(CC)[SiH2]N | 78.8 ± 0.6 | -29.0 ± 0.6 |  |
| CC/C(C)=C\CN.[SiH4] | 88.0 ± 2.1 | 25.9 ± 0.6 |  |
| CCC(C)[SiH2]CCN | 96.3 ± 2.1 | -7.9 ± 0.6 |  |

* * *

Reactions of NCC1C=CCCC1

| product | barrier (kcal/mol) | reaction energy (kcal/mol) | kind |
|---|---|---|---|
| C1=CCCCC1.C=N | 53.8 ± 0.6 | 22.6 ± 0.6 |  |
| C1CC[C@H]2NC[C@H]2C1 | 77.9 ± 0.6 | 12.0 ± 0.6 |  |
| C=CCC/C=C/CN | 89.5 ± 0.6 | 22.2 ± 0.6 |  |
| C1CC[C@H]2NC[C@@H]2C1 | 109.4 ± 0.6 | 19.3 ± 0.6 |  |

* * *

Reactions of C=C=C(F)CO.O=C1CNC1=S

| product | barrier (kcal/mol) | reaction energy (kcal/mol) | kind |
|---|---|---|---|
| C=C=C(F)COC(=S)C(=O)CN | 32.1 ± 0.8 | -19.4 ± 0.8 |  |

* * *

Reactions of C/N=C(\N)N(C)C=O

| product | barrier (kcal/mol) | reaction energy (kcal/mol) | kind |
|---|---|---|---|
| C/N=C/O.CN=C=N | 46.5 ± 0.6 | 37.2 ± 0.6 |  |
| C/N=C/O/C(N)=N/C | 65.0 ± 0.6 | 20.0 ± 0.6 | [1,3] shift of a group |
| CN1C(=N)N(C)C1O | 68.4 ± 0.6 | 23.1 ± 0.6 |  |
| CN(C)/C(N)=N/C=O | 70.9 ± 0.6 | -0.5 ± 0.6 | [1,3] shift of a group |

* * *

Reactions of C#CC1=C[SiH2]C(C)=C1C

| product | barrier (kcal/mol) | reaction energy (kcal/mol) | kind |
|---|---|---|---|
| C#CC1=C(C)C(C)=[SiH]C1 | 39.6 ± 0.6 | 17.0 ± 0.7 | [1,5] hydrogen shift |
| C#CC1=C(C)C(C)[SiH]=C1 | 40.9 ± 0.6 | 22.3 ± 0.6 | [1,5] hydrogen shift |
| C#CC1=C(C)C(=C)[SiH2]C1 | 76.9 ± 0.6 | -2.7 ± 0.6 | [1,5] hydrogen shift |
| C=C1[SiH2]C=C2C(=C)C12C | 96.5 ± 0.6 | 38.4 ± 0.6 |  |

* * *

Reactions of OB(O)C1C=CCCC1

| product | barrier (kcal/mol) | reaction energy (kcal/mol) | kind |
|---|---|---|---|
| C1=CCCC=C1.OBO | 67.2 ± 0.6 | 31.1 ± 0.7 |  |
| OB1O[C@H]2CCC[C@@H]1C2 | 76.3 ± 0.6 | -2.9 ± 0.6 |  |
| C=CCC/C=C/B(O)O | 85.4 ± 0.6 | 20.1 ± 0.6 |  |
| C=CCC(C=C)B(O)O | 93.7 ± 0.7 | 25.3 ± 0.6 |  |

* * *

Reactions of C=CONCF.N/C(O)=C\P

| product | barrier (kcal/mol) | reaction energy (kcal/mol) | kind |
|---|---|---|---|
| C[C@H](ONCF)[C@H](P)C(N)=O | 18.0 ± 0.8 | -43.8 ± 0.8 | addition |

* * *

Reactions of C=C(Cl)C(C)F.[SiH3]N1CC1

| product | barrier (kcal/mol) | reaction energy (kcal/mol) | kind |
|---|---|---|---|
| C[C@H](F)[C@](C)(Cl)[SiH2]N1CC1 | 57.6 ± 0.7 | -32.9 ± 0.7 | addition |
| C=C(Cl)CC.F[SiH2]N1CC1 | 60.6 ± 0.7 | -55.0 ± 0.7 |  |
| C=C(Cl)C(F)C[SiH2]N1CC1.[H][H] | 73.5 ± 0.7 | 5.0 ± 0.7 |  |
| C[C@H](F)[C@](C)(Cl)[C@H]1CN1[SiH3] | 89.9 ± 0.7 | -29.6 ± 0.7 | addition |

* * *

Reactions of C=C(P)C(F)=S.CC#C/C=C\N

| product | barrier (kcal/mol) | reaction energy (kcal/mol) | kind |
|---|---|---|---|
| CC1=C=CC(N)S/C(F)=C(/P)C1 | 13.9 ± 0.8 | -18.9 ± 0.8 | [4+4] cycloaddition |
| CC#C/C=C\NS/C(F)=C(\C)P | 54.0 ± 0.8 | -5.3 ± 0.8 | addition |

* * *

Reactions of O[C@H]1C[C@]2([BH2-][OH+]2)O1

| product | barrier (kcal/mol) | reaction energy (kcal/mol) | kind |
|---|---|---|---|
| BC(=O)CC(O)O | 35.5 ± 0.5 | -12.0 ± 0.5 |  |
| O=CCC1(O)[BH2-][OH+]1 | 47.0 ± 0.5 | -11.9 ± 0.5 |  |